Isomers, calculated energies in kJ/mol (gas phase, electronic energies; best shapes found)

N#Cc1ccc(CO[SiH2]CCl)cc1 < N#CC1=C[C@@H]2C(=CC1)CO[Si@@H]2CCl < N#CC1=C[C@@H]2C(=CC1)CO[Si@H]2CCl < N#CC1=C[C@@H]2[C@@H](C=C1)CO[Si@H]2CCl
0, 34 ± 4, 36 ± 4, 54 ± 4

C=C(C)O[SiH2]OC < CO[SiH2]CC(C)=O < CO[SiH2]/C=C(/C)O < C=C(O)C[SiH2]OC
0, 47 ± 2, 86 ± 2, 103 ± 2

C/N=C(C(C)=N)/C(C)=C(/C)Br ≈ C=NC(/C(C)=C(/C)Br)=C(\C)N < C=C(N)C(=N\C)/C(C)=C(/C)Br < C=C(Br)[C@@]1(C)/C(=N/C)[C@@]1(C)N
0, 0, 9 ± 3, 101 ± 3

CC1=NC(C)CC(=O)P1Cl < CC1=NC(C)CP1C(=O)Cl < C=C1NC(C)CP1C(=O)Cl < CC1=N[C@@]2(C)P(C1)[C@]2(O)Cl < C=C=NC(C)CPC(=O)Cl
0, 20 ± 3, 52 ± 3, 94 ± 3, 165 ± 3

CC(=O)N[SiH2]OCc1ccco1 < C/C(O)=N\[SiH2]OCc1ccco1 < CC(=O)N[SiH2]OCC=C=CC=O
0, 57 ± 4, 117 ± 4

CSC1=CCCN[Si]1(S)S < CS[Si]1(S)NCCC=C1S < CS[Si]1(S)NCCCC1=S < C=N[Si](S)(SC)/C(S)=C\C < CS[Si]1(S)[NH2+]CC=C[C-]1S
0, 4 ± 3, 12 ± 3, 102 ± 3, 166 ± 3

N#CC1=CC(=O)C=CC1([O-])F < N#CC1=CC([O-])=CC(F)C1=O < N#CC1(F)C=C([O-])C=CC1=O
0, 15 ± 3, 31 ± 3

CC#CC(C)(C)Cl < CC(C)=C=C(C)Cl < CC#CC(C)CCl < CC1=C(Cl)C1(C)C
0, 1 ± 2, 4 ± 2, 83 ± 2

CO[C@@H]1CO[Si@H](C=O)O1 < CO[C@@H]1CO[Si@@H](C=O)O1 < CO[SiH](C=O)OCC=O < COC(=O)CO[SiH2]C=O < COC1=CO[SiH2]C(O)O1 < CO/C(O)=C\O[SiH2]C=O
0, 1 ± 3, 19 ± 3, 79 ± 3, 173 ± 3, 215 ± 3

O=C=C[SiH2]C=O < O=C1O[C@@H]2[SiH2][C@H]12 < [O+]#C[C@H]1[SiH-][C@H]1O < O=CC([SiH2-])C#[O+]
0, 70 ± 2, 143 ± 2, 162 ± 2